Partners for O=C=CCc1cccs1: lowest computed barriers found (electronic energies, gas phase; reactants and products apart; ±3 kJ/mol)

barrier and reaction energy in kJ/mol
methylborane → CBO/C=C/Cc1cccs1   26   -246
hydrogen chloride → O=C(Cl)CCc1cccs1   65   -126
performic acid → O=C=CCC(=S)/C=C\C=O.O=CO   82   -141
hydroxylamine → ON/C(O)=C\Cc1cccs1   105   -69
hydrogen bromide → O=C=CCC1(Br)CC=CS1   111   -2
silane → O=CC([SiH3])Cc1cccs1   114   -132
hydrogen fluoride → O=C(F)CCc1cccs1   125   -136
isoprene → CC1=CCC(Cc2cccs2)C(=O)C1   132   -210
hydrogen cyanide → C=NC(=O)/C=C/c1cccs1   171   -80